Isomers, calculated energies in eV (gas phase, electronic energies; best shapes found; from a machine-learned potential, ±0.02 eV)

| isomer | energy |
|---|---|
| CC(=O)C[NH2+]C(C)=O | 0.00 |
| C=C1C[NH2+]C(C)(O)O1 | 0.30 |
| CC(=O)OC1(C)C[NH2+]1 | 0.35 |
| C=C1[NH2+]CC(C)(O)O1 | 0.43 |
| C=C(O)[NH2+]CC(C)=O | 0.50 |
| C=C(O)C[NH2+]C(C)=O | 0.50 |

| isomer | energy |
|---|---|
| CCSN(CC)C(=N)CBr | 0.00 |
| CCSN(CC)CC(=N)Br | 0.40 |
| CCSN(/C=C(/N)Br)CC | 0.69 |

| isomer | energy |
|---|---|
| NC1COC(=O)N1 | 0.00 |
| N=CCOC(N)=O | 0.40 |
| N/C=C/OC(N)=O | 0.53 |
| NC(CO)N=C=O | 0.61 |
| NC1COC(O)=N1 | 0.63 |
| N=CCOC(=N)O | 1.21 |

| isomer | energy |
|---|---|
| OC1(Cl)CCC=C1[SiH3] | 0.00 |
| O=C(Cl)CC/C=C/[SiH3] | 0.15 |
| [SiH3][C@@]12CCC[C@]1(Cl)O2 | 0.68 |